Computed reactions and their energies (electronic energies, gas phase; products apart; closed-shell steps only; machine-learned potential, ±0.8 kcal/mol)

# C[Si](C)(C)N(C(=O)O)C1CO1
1. C[Si](C)(C)O.O=C=NC1CO1; reaction energy 14.1 kcal/mol
2. C[Si](C)(C)OC/C=N\C(=O)O; reaction energy -13.1 kcal/mol
3. C[Si](C)(C)NC1CO1.O=C=O; reaction energy 2.0 kcal/mol  (loss of carbon dioxide)
4. C[Si](C)(C)N(CC=O)C(=O)O; reaction energy -19.9 kcal/mol
5. CC(=O)N(C(=O)O)[Si](C)(C)C; reaction energy -34.6 kcal/mol


# CC(C)CN(C)CC=O
1. CC(C)C[NH+](C)C[C-]=O; reaction energy 55.6 kcal/mol  ([1,3] hydrogen shift)
2. C/N=C/C(C)C.C=CO; reaction energy 17.6 kcal/mol
3. C/N=C\C(C)C.C=CO; reaction energy 21.4 kcal/mol
4. CC(C)C[NH+](C)/C=C/[O-]; reaction energy 32.0 kcal/mol  ([1,2] hydrogen shift)
5. C=C(C)C.CNCC=O; reaction energy 17.2 kcal/mol


# C=CCC(=S)N(C)C(C)CC
1. C/C=C/C.C=CC/C(S)=N\C; reaction energy 30.4 kcal/mol
2. C=CC/C(S)=N\C.C=CCC; reaction energy 32.9 kcal/mol
3. C#C.C=C(S)N(C)C(C)CC; reaction energy 56.5 kcal/mol  (loss of acetylene)
4. C=CCC=S.C=NC(C)CC; reaction energy 34.6 kcal/mol
5. CCC(C)N(C)C1=CCCS1; reaction energy -2.7 kcal/mol